Easiest reactions found, calculated (gas phase, electronic energies; relative to the pair in contact; products in contact; from a machine-learned potential, ±0.6 kcal/mol)

reactant: C=NC.C[O-]
product: C=N[CH2-].CO
barrier: 4 kcal/mol
reaction energy: 0 kcal/mol


reactant: C=NCC.C[O-]
product: C=N[CH-]C.CO
barrier: 7 kcal/mol
reaction energy: 5 kcal/mol

reactant: C=NCC.C[O-]
product: CO.[CH-]=NCC
barrier: 8 kcal/mol
reaction energy: 7 kcal/mol


reactant: C#CC/C=N/C.C[O-]
product: C#CC/[C-]=N/C.CO
barrier: 5 kcal/mol
reaction energy: 4 kcal/mol

reactant: C#CC/C=N/C.C[O-]
product: [CH-]=C(C/C=N/C)OC
barrier: 7 kcal/mol
reaction energy: -5 kcal/mol

reactant: C#CC/C=N/C.C[O-]
product: C/N=C/COC.[C-]#C
barrier: 40 kcal/mol
reaction energy: 14 kcal/mol


reactant: C=NCCOC.C[O-]
product: C=N[CH-]COC.CO
barrier: 4 kcal/mol
reaction energy: 0 kcal/mol


reactant: C=NCBr.C=[O+]C
product: C=O.C=[N+](C)CBr
barrier: 42 kcal/mol
reaction energy: -31 kcal/mol


reactant: C=NCCCl.C=[O+]C
product: C=O.C=[N+](C)CCCl
barrier: 4 kcal/mol
reaction energy: -40 kcal/mol